Computed activation energies (gas phase, electronic energies; relative to separate molecules; closed-shell steps only; ±0.7 kcal/mol)

CS/N=C/[CH:1]([F:2])[CH2:3]C(C)C → CS/N=C/[CH:1]=[CH:3]/C(C)C.[FH:2] (loss of hydrogen fluoride): broken C1–F2, C3–H4; formed F2–H4; activation energy 60.6 kcal/mol

CC(C)CC(F)/C=[N:3]/[S:2][CH3:1] → CC(C)CC(F)C=[NH:3].[CH2:1]=[S:2] (fragmentation): broken C1–H4, S2–N3; formed N3–H4; activation energy 60.9 kcal/mol

CS/[N:1]=C/[CH:2](F)CC(C)C → CS[NH:1]/C=[C:2](/F)CC(C)C ([1,3] hydrogen shift): broken C2–H3; formed N1–H3; activation energy 66.1 kcal/mol

CS/N=[CH:1]/[CH:2](CC(C)C)[F:3] → CSN=[C:1]=[CH:2]CC(C)C.[FH:3] (loss of hydrogen fluoride): broken C1–H4, C2–F3; formed F3–H4; activation energy 75.8 kcal/mol

C/C=C\[N+:1](=O)[O-:2].C[S+:4](C)[CH2-:3] → C/C=C\[N:1]=O.C[S:4]C.[O:2]=[CH2:3] (loss of formaldehyde): broken N1–O2, C3–S4; formed O2–C3; activation energy 19.0 kcal/mol